Calculated reactions, lowest barriers found (gas phase, electronic energies; closed-shell steps only; ±0.7 kcal/mol)

reaction, barrier, reaction energy (kcal/mol)
CC=C=C(C)C/C(N)=C/C>>C/C=C(N)/C=C(C)\C=C\C  69  -15